Easiest calculated reactions found for CC#CC1C=CCC1, by partner (gas phase, electronic energies; relative to separate molecules; closed-shell steps only; ±0.5 kcal/mol)

- imidazole → C/C(=C\C1C=CCC1)n1ccnc1 (barrier 58 kcal/mol, reaction energy -32 kcal/mol)
- vinyl alcohol → C/C(=C\C1C=CCC1)CC=O (barrier 29 kcal/mol, reaction energy -42 kcal/mol)
- hydrogen bromide → CC#C[C@H]1CCC[C@@H]1Br (barrier 29 kcal/mol, reaction energy -21 kcal/mol)
- ammonia → CC#C[C@H]1CC[C@@H](N)C1 (barrier 57 kcal/mol, reaction energy -14 kcal/mol)
- methyl vinyl ether → CC#CC1=C[C@H]([C@@H](C)OC)CC1 (barrier 36 kcal/mol, reaction energy -28 kcal/mol)
- 1,3-butadiene → CC#C[C@H]1CC[C@H]2CC=CC[C@H]21 (barrier 22 kcal/mol, reaction energy -42 kcal/mol)
- formic acid → CC(=C=C1C=CCC1)C(O)O (barrier 35 kcal/mol, reaction energy -5 kcal/mol)